[1,5] shift of a group, calculated reaction energy (gas phase, no zero-point energy; closed-shell steps only; ±0.6 kcal/mol)

reaction energy in kcal/mol
- O=C=C=N/C(O)=C1\CO1 → O=C=C1CC(=O)C(O)=N1: -81
- O=C(Br)N=C1C=C1 → O=C=NC1=CC1Br: -6
- C=N/C(O)=C1/SN1C → CN1CN=C(O)C1=S: -69
- C=NOC#COC1=CC1 → C=NOC1=CC(=C)O[C]1: -63
- O/N=C\C=C1\OC1F → O=C1C=CN(O)C1F: -34
- C=C/C(N)=C\OC(=C)OC → C=C(C/C=C(/N)C=O)OC: -19
- C/C(=C/C=S)CN → C=C(C)/C=C\SN: +7
- C=N/C(O)=C1/SN1C → CC/N=C(/O)C1=NS1: -18
- C[SiH2]C1(C)C=CC1=S → C[SiH2]SC1=CC=C1C: +22
- C[C@H]1C(=C=C=O)O[SiH2]S[C@@H]1O → C[C@H]1C(=O)C#CO[SiH2]S[C@@H]1O: +19
- CN1C=CC(=O)C1 → C/N=C/C=C1\CO1: +49
- CO[C@H]1CC[C@@H](c2cccs2)C1=O → CO[C@H]1CC/C=C2/C=C[C@@H](S2)C1=O: +37